Calculated reaction energies (electronic energies, gas phase; relative to separate molecules; products apart, ions in contact; closed-shell steps only)

C[CH:3](S)CCF.ClC[S:2][NH2:1]>>C[C:3](S)(CCF)[S:2]CCl.[NH3:1]
broken N1–S2, C3–H4; formed N1–H4, S2–C3
ΔE = -34 ± 3 kJ/mol

CP1C=[CH:1]ON1.C[NH:2][Br:3]>>CP1=C[CH:1]([NH:2]C)O[NH+]=1.[Br-:3]
broken N2–Br3; formed C1–N2
ΔE = 72 ± 9 kJ/mol

C[C:1]#CC(O)=[S:2].C[C:3](N)=[C:4]=CF>>C[C:1]1=C=C(O)[S:2][C:3](C)(N)/[C:4]1=C\F
formed C1–C4, S2–C3
ΔE = -91 ± 4 kJ/mol

C[C:3](N)=[C:4]=CF.OC(=S)[C:2]#C[CH3:1]>>C[C:3](N)([C:2](=C=[CH2:1])C(O)=S)/[CH:4]=C\F
broken C1–H5; formed C2–C3, H5–C4
ΔE = -131 ± 4 kJ/mol

F[CH:1]1N=C(Cl)N=[CH:2]1>>F[C:1]1=NC(Cl)=N[CH2:2]1
broken C1–H3; formed C2–H3
ΔE = -39 ± 2 kJ/mol

F[CH:1]1C=NC(Cl)=[N:2]1>>F[c:1]1cnc(Cl)[nH:2]1
broken C1–H3; formed N2–H3
ΔE = -59 ± 2 kJ/mol